Isomers, calculated energies in kcal/mol (electronic energies, gas phase; best shapes found; ±0.6 kcal/mol)

isomer,energy
NC(=S)C1=CCC(Cl)=N1,0.0
NC(=S)C1=NC(Cl)=CC1,1.2
NC(=S)C1C=CC(Cl)=N1,2.4
N=C(S)C1=NC(Cl)=CC1,13.1